[1,3] hydrogen shift: 15 computed examples (electronic energies, gas phase; closed-shell steps only; ±0.6 kcal/mol)

(reaction energy; kcal/mol)
CC([O-])(O)CBr → CC(O)(O)[CH-]Br: +24
NCOC(N)=S → N=C(S)OCN: +14
CC([O-])(O)Cc1ccco1 → [CH2-]C(O)(O)Cc1ccco1: +32
CC([O-])(O)COC(F)(F)F → [CH2-]C(O)(O)COC(F)(F)F: +34
CP(C)CC(C)([O-])O → [CH2-]C(O)(O)CP(C)C: +33
CC(=O)CC(C)([O-])O → [CH2-]C(O)(O)CC(C)=O: +33
C=C(NN)P(Cl)CO → C/C(=N/N)P(Cl)CO: -9
CN/C(C)=C(/Cl)CN → C/N=C(\C)C(Cl)CN: -6
CC(C)(N)C(N)C#N → CC(C)([NH3+])[C-](N)C#N: +49
CC1CC(=S)OC1(F)F → CC1C=C(S)OC1(F)F: +12
C/C(O)=N/CC(=N)F → C/C(O)=N/C=C(/N)F: +10
CCCC(=O)C(C)NC → CC/C=C(/O)C(C)NC: +9
O=C(Cl)C(=O)C(=O)CBr → O=C(Cl)C(=O)/C(O)=C\Br: +5
O=C=C1CCNC1 → O=CC1=CCNC1: -5
CCC(C)/C(O)=C/CN → CCC(C)/C(O)=[C-]/C[NH3+]: +75